Calculated reaction path (gas phase, no zero-point energy; from a machine-learned potential, ±0.03 eV)

BCC(=N)C(=S)C#C → N=C1CBC=C=C1S

Reactant (Å):
B 0.60 0.71 -1.03
C 0.99 0.35 0.47
C -0.22 0.09 1.32
N -0.58 0.64 2.41
C -1.14 -0.92 0.69
S -2.23 -1.83 1.47
C -0.93 -1.02 -0.72
C -0.66 -1.01 -1.90
H 1.38 0.47 -1.90
H -0.22 1.57 -1.21
H 1.57 1.18 0.89
H 1.63 -0.54 0.49
H 0.12 1.31 2.71
H -0.50 -1.08 -2.95

Transition state (Å), 1.78 eV above it:
B 0.02 0.71 -1.02
C 0.69 0.70 0.43
C 0.15 -0.40 1.36
N 0.58 -0.80 2.48
C -1.05 -0.99 0.66
S -2.34 0.05 0.52
C -0.66 -1.45 -0.59
C -0.34 -0.92 -1.69
H 0.54 1.37 -1.87
H -1.35 0.80 -0.82
H 0.57 1.67 0.91
H 1.77 0.53 0.32
H 1.39 -0.23 2.76
H -0.15 -1.11 -2.73

Product (Å), at -0.44 eV:
B 0.99 0.42 -1.23
C 0.88 0.78 0.31
C 0.12 -0.24 1.15
N 0.39 -0.70 2.29
C -1.15 -0.58 0.41
S -2.64 -0.07 1.15
C -0.91 -0.91 -0.85
C -0.04 -0.58 -1.81
H 1.96 0.72 -1.85
H -3.37 -0.11 0.02
H 0.31 1.72 0.38
H 1.86 0.98 0.76
H 1.25 -0.29 2.65
H 0.16 -1.22 -2.66

Changing bonds at start, saddle and product (Å; atoms numbered as listed): B1-H10 1.19, 1.39, 4.57; B1-C8 2.30, 1.80, 1.55; S6-H10 4.77, 1.83, 1.34